Isomers by computed energy, kJ/mol (electronic energies, gas phase; best shapes found; ±1.8 kJ/mol)

| isomer | energy |
|---|---|
| C/C=C(\C)BP | 0 |
| CCC1(C)BP1 | 58 |
| C[C@@H]1B(P)[C@H]1C | 63 |